Calculated reactions, lowest barriers found (electronic energies, gas phase; relative to separate molecules)

# N#CC/C=C/C=O.P
1. N#CCC/C=C\OP; ΔE -19 ± 1 kcal/mol, Ea = 40 ± 1 kcal/mol  (addition)

# Nc1ccc(/C=C/C=O)cc1.P
1. Nc1ccc(C(P)/C=C\O)cc1; ΔE -9 ± 1 kcal/mol, Ea = 32 ± 1 kcal/mol  (addition)
2. Nc1ccc(C/C=C\OP)cc1; ΔE -12 ± 1 kcal/mol, Ea = 43 ± 1 kcal/mol  (addition)
3. Nc1ccc(CC(P)C=O)cc1; ΔE -18 ± 1 kcal/mol, Ea = 48 ± 2 kcal/mol  (addition)
4. NC1=CC/C(=C\C(P)C=O)C=C1; ΔE +11 ± 1 kcal/mol, Ea = 50 ± 1 kcal/mol  (addition)
5. N[C@@H]1C=C[C@](P)(/C=C/C=O)C=C1; ΔE +21 ± 1 kcal/mol, Ea = 60 ± 1 kcal/mol  (addition)

# O=C/C=C/c1ccncc1.P
1. O=CC(P)Cc1ccncc1; ΔE -20 ± 1 kcal/mol, Ea = 46 ± 1 kcal/mol  (addition)

# CC(=O)O/C=C\C=O.P
1. CC(=O)O/C=C\C(O)P; ΔE -10 ± 1 kcal/mol, Ea = 43 ± 1 kcal/mol  (addition)
2. CC(O)(P)O/C=C\C=O; ΔE +3 ± 1 kcal/mol, Ea = 55 ± 1 kcal/mol  (addition)

# N/C=C\C=O.P
1. NC(P)CC=O; ΔE -8 ± 1 kcal/mol, Ea = 47 ± 1 kcal/mol  (addition)
2. NC/C=C\OP; ΔE -3 ± 1 kcal/mol, Ea = 52 ± 1 kcal/mol  (addition)
3. NCC(P)C=O; ΔE -9 ± 1 kcal/mol, Ea = 59 ± 2 kcal/mol  (addition)

# NC(=O)/C=C/C=O.P
1. NC(=O)C(P)/C=C\O; ΔE -19 ± 1 kcal/mol, Ea = 34 ± 1 kcal/mol  (addition)
2. NC(O)(P)/C=C/C=O; ΔE +5 ± 1 kcal/mol, Ea = 43 ± 1 kcal/mol  (addition)
3. NC(=O)C(P)CC=O; ΔE -23 ± 1 kcal/mol, Ea = 47 ± 1 kcal/mol  (addition)

# CC(C)(C)/C=C/C=O.O=P(O)(O)O
1. CC(C)(C)CC(C=O)OP(=O)(O)O; ΔE -8 ± 1 kcal/mol, Ea = 36 ± 1 kcal/mol  (addition)

# CC(=O)C/C=C/C=O.c1ccncc1
1. CC(=O)C[C@H]1[C@H]2C=C[C@H](N=C2)[C@@H]1C=O; ΔE -3 ± 1 kcal/mol, Ea = 31 ± 1 kcal/mol  ([4+2] cycloaddition)
2. CC(=O)C[C@H]1C=CO[C@H]2N=CC=C[C@@H]12; ΔE +6 ± 1 kcal/mol, Ea = 40 ± 1 kcal/mol  ([4+2] cycloaddition)
3. CC(=O)C[C@H]1C=CO[C@@H]2N=CC=C[C@@H]21; ΔE +3 ± 1 kcal/mol, Ea = 44 ± 1 kcal/mol  ([4+2] cycloaddition)
4. CC(=O)CC(/C=C\O)c1ccncc1; ΔE -14 ± 1 kcal/mol, Ea = 44 ± 1 kcal/mol  (addition)
5. CC(=O)CC/C=C\Oc1ccncc1; ΔE -8 ± 1 kcal/mol, Ea = 62 ± 1 kcal/mol  (addition)
6. CC(=O)C[C@H](C=C=O)[C@H]1C=CC=NC1; ΔE +12 ± 1 kcal/mol, Ea = 64 ± 1 kcal/mol  (addition)

# N#C/C=C\C=O.c1ccncc1
1. N#C[C@H]1C=CO[C@@H]2C=CN=C[C@H]12; ΔE +5 ± 1 kcal/mol, Ea = 40 ± 1 kcal/mol  ([4+2] cycloaddition)
2. N#C[C@H](C=C=O)[C@H]1C=CC=CN1; ΔE +9 ± 1 kcal/mol, Ea = 44 ± 1 kcal/mol  (addition)
3. O=C/C=C\C1=N[C@H]2C=C[C@@H]1N=C2; ΔE +16 ± 1 kcal/mol, Ea = 45 ± 1 kcal/mol  ([4+2] cycloaddition)
4. N#CC(/C=C\O)c1ccncc1; ΔE -16 ± 1 kcal/mol, Ea = 47 ± 1 kcal/mol  (addition)
5. N#CC/C=C\Oc1ccccn1; ΔE -16 ± 1 kcal/mol, Ea = 57 ± 1 kcal/mol  (addition)
6. N#CC/C=C\Oc1ccncc1; ΔE -10 ± 1 kcal/mol, Ea = 62 ± 1 kcal/mol  (addition)
7. O=CC=C=C=NC1C=CN=CC1; ΔE +51 ± 1 kcal/mol, Ea = 72 ± 1 kcal/mol  (addition)

# C=C(C)/C=C/C=O.c1ccncc1
1. CC1=C[C@H](C=O)[C@@H]2N=CC=C[C@@H]2C1; ΔE -7 ± 1 kcal/mol, Ea = 38 ± 1 kcal/mol  ([4+2] cycloaddition)

# O=C/C=C/CO.c1ccncc1
1. [O-]/C=C\C(CO)[n+]1ccccc1; ΔE +12 ± 1 kcal/mol, Ea = 17 ± 1 kcal/mol  (addition)
2. O=C[C@H]1[C@H]2C=C[C@H](N=C2)[C@@H]1CO; ΔE -5 ± 1 kcal/mol, Ea = 26 ± 1 kcal/mol  ([4+2] cycloaddition)
3. OC/C=C/[C@H]1O[C@@H]2C=C[C@H]1N=C2; ΔE +20 ± 1 kcal/mol, Ea = 39 ± 1 kcal/mol  ([4+2] cycloaddition)

# O=C/C=C/C1CO1.c1ccncc1
1. O=C[C@H]1[C@H]2C=C[C@H](N=C2)[C@@H]1[C@@H]1CO1; ΔE -2 ± 1 kcal/mol, Ea = 27 ± 1 kcal/mol  ([4+2] cycloaddition)
2. C1=C[C@H]2[C@@H]([C@H]3CO3)C=CO[C@H]2C=N1; ΔE +10 ± 1 kcal/mol, Ea = 41 ± 1 kcal/mol  ([4+2] cycloaddition)